Easiest reactions found, calculated (gas phase, electronic energies; products apart, ions in contact; closed-shell steps only; machine-learned potential)

reaction, barrier, reaction energy (kcal/mol)
CSSc1o/c(=N/O)[nH]c1C -> C=S.CC1N/C(=N\O)OC1=S | 42.2 ± 0.8 | 27.0 ± 0.8
CSSc1o/c(=N/O)[nH]c1C -> CSSC(=O)/C(C)=N\C#N.O | 44.2 ± 2.1 | -20.3 ± 0.8
CSSc1o/c(=N/O)[nH]c1C -> CSSC(=O)C(C)N=C=NO | 72.5 ± 0.8 | 15.5 ± 0.8
C/C=N/[C@H](C)[C@@H](C)Cl -> C=CC(C)/N=C/C.Cl | 59.5 ± 0.6 | 22.0 ± 0.6
C/C=N/[C@H](C)[C@@H](C)Cl -> C/C=N/CC.C=CCl | 62.9 ± 0.6 | 30.0 ± 0.6
C/C=N/[C@H](C)[C@@H](C)Cl -> C=CC(C)/[NH+]=C/C.[Cl-] | 67.3 ± 0.6 | 13.9 ± 0.6
C/C=N/[C@H](C)[C@@H](C)Cl -> C=CN[C@H](C)[C@@H](C)Cl | 68.6 ± 0.6 | 4.5 ± 0.6
C/C=N/[C@H](C)[C@@H](C)Cl -> C=CC(C)Cl.CC=N | 70.7 ± 0.6 | 24.0 ± 0.6
CCC1(C)[C@H](C)C[C@H]1C -> C=C(CC)C(C)CCC | 95.3 ± 0.4 | -1.0 ± 0.4